Loss of ethane, calculated reaction energy (electronic energies, gas phase; products apart; closed-shell steps only)

reaction energy in kcal/mol
CCC(=N)C(C)(C)N(C)N>>CC.CN(N)C(C)(C)C#N  4.2 ± 0.7
C=NCC(C)(CC)CCC>>C=NCC1(C)CCC1.CC  25.4 ± 0.7
CCC(O)/C(P)=C/N>>CC.N/C=C(\P)C=O  6.3 ± 0.6
CCOC=O>>CC.O=C=O  -18.9 ± 0.2
C=N[C@H]1NSNN[C@@]1(N)CC>>C=NC1NSNN=C1N.CC  9.4 ± 0.8
C=C(C)CP(N)CC>>C=C(C)/C=P/N.CC  20.3 ± 0.6